Calculated reactions and barriers (electronic energies, gas phase; relative to separate molecules; closed-shell steps only; ±9 kJ/mol)

C1C2(SS2)[O:2][CH2:1]1.CC1=[CH:3]NOP(=N[S-])=[O+]1>>CC1=[C:3]([CH2:1]CC2([OH:2])SS2)NOP(=N[S-])=[O+]1
broken C1-O2, C3-H4; formed C1-C3, O2-H4
barrier 243 kJ/mol   reaction energy -164 kJ/mol

CC1=CNOP(=[N:3][S-])=[O+]1.O1C2(SS2)[CH2:2][CH2:1]1>>Cc1c[nH]op([N+:3]2([S-])[CH2:1]OC3(SS3)[CH2:2]2)o1
broken C1-C2; formed C1-N3, C2-N3
barrier 259 kJ/mol   reaction energy -120 kJ/mol